Easiest reactions found, calculated (electronic energies, gas phase; machine-learned potential, ±3 kJ/mol)

Reactant: CC(C)C1C[S+]1C(C)(C)C
Product: CC(C)C[S+]1CC1C(C)C
Barrier: 202 kJ/mol
Reaction energy: 16 kJ/mol